Isomers by computed energy, kcal/mol (gas phase, no zero-point energy; best shapes found)

isomer,energy
O=C1COC(S)=NO1,0.0
O=NC(=S)C(=O)CO,37.9 ± 2.1
O=C=CO/C(S)=N\O,39.5 ± 0.6
O=NC1(S)OCC1=O,44.0 ± 0.6
O=[NH+]C1([S-])OCC1=O,56.6 ± 0.6

---

isomer,energy
CC[C@H]1B[C@H](C)C(C(C)=N)=N1,0.0
CC[C@H]1B[C@H](C)C(=C=N)N1C,28.6 ± 0.8
CC[BH-]1C=[N+](C)C(=C=N)C1C,29.7 ± 0.8
CC1[BH-]2C(C)C2[NH+](C)C1=C=N,53.2 ± 0.8

---

isomer,energy
C[Si](C)(Cl)CS(C)(=O)=O,0.0
C=S(C)(=O)O[Si](C)(C)Cl,22.0 ± 0.6
C[Si](C)(Cl)C=S(C)(=O)O,37.0 ± 0.6
C[Si](C)(CCl)S(C)(=O)=O,39.4 ± 0.6

---

isomer,energy
C=CSC1=CC1SC=O,0.0
C[C@H]1S[C@]12C=C2SC=O,2.0 ± 0.6
C=CSC1=CC1OC=S,9.7 ± 0.6